Calculated reactions, lowest barriers found (gas phase, electronic energies; reactants and products apart; closed-shell steps only)

Start: C=C(NC)ON.OC1CCSO1
* CN[C@@H](CO[C@@H]1CCSO1)ON, reaction energy -11 ± 1 kcal/mol, barrier 70 ± 1 kcal/mol  (addition)

Start: CCC(=S)C1OC1=O
* CCC1=[S+]C1C(=O)[O-], reaction energy +18 ± 1 kcal/mol, barrier 19 ± 1 kcal/mol
* CCC(=S)C=O.[C-]#[O+], reaction energy -12 ± 1 kcal/mol, barrier 30 ± 1 kcal/mol  (retro-[2+1] cycloaddition)
* CC/C([S-])=C\OC#[O+], reaction energy +34 ± 2 kcal/mol, barrier 41 ± 2 kcal/mol  (ring opening)
* C/C=C(\S)C1OC1=O, reaction energy +2 ± 1 kcal/mol, barrier 63 ± 1 kcal/mol  ([1,3] hydrogen shift)
* O[C@@]12CCC(=S)[C@@H]1O2, reaction energy -7 ± 1 kcal/mol, barrier 82 ± 1 kcal/mol